Computed reactions, easiest found (gas phase, electronic energies; reactants and products apart; closed-shell steps only; ±4 kJ/mol)

reactant: O=NNCCO.OCC(O)CBr
product: O.[O-]/[N+](=N\CCO)C(CO)CBr
barrier: 299 kJ/mol
reaction energy: -11 kJ/mol